Computed activation energies (gas phase, no zero-point energy; relative to separate molecules; closed-shell steps only; from a machine-learned potential, ±3 kJ/mol)

reaction, barrier (kJ/mol)
C=CC(F)(F)F.FB(F)F -> FCC(B(F)F)C(F)(F)F | 166
C=CC(F)(F)F.FB(F)F -> FB(F)CC(F)C(F)(F)F | 180
C=CC(F)(F)F.FB(F)F -> F.FB(F)/C=C/C(F)(F)F | 241
CC1=C[C@H](C)[C@@H](C)C1=N -> CC1=CC(C)=C(N)C1C | 366
N#Cc1ccc(CC(CN)[N+](=O)[O-])cc1 -> N#Cc1ccc(C/C(CN)=[N+](/[O-])O)cc1 | 288
C=Cc1ccc(C#N)cc1.c1c[nH]cn1 -> N#CC1=C[C@H]2C(=CC[C@H]3N=CN[C@H]32)C=C1 | 152
C=Cc1ccc(C#N)cc1.c1c[nH]cn1 -> N#CC1=C[C@H]2C(=CC[C@@H]3N=CN[C@H]23)C=C1 | 156